Loss of methane: 13 computed examples (gas phase, no zero-point energy; products apart, ions in contact; closed-shell steps only; from a machine-learned potential)

reaction energy, barrier in kcal/mol
CC(C)/C(O)=C(\N)CS | C.C/C=C(\O)C(=N)CS | 12.6 ± 0.6 | 69.1 ± 0.6
CC[C@](C)(NC)[C@H](C)CS | C.CC/C(NC)=C(/C)CS | 15.7 ± 0.7 | 98.6 ± 0.7
C=CC/C(C)=C/C(C)CC | C.C=CC/C(C)=C/C(=C)C | 18.8 ± 0.4 | 98.4 ± 2.0
[BH3-][O+](C)COCC(N)=O | BOCOCC(N)=O.C | -38.8 ± 0.6 | 61.9 ± 0.7
C=C(C)CNC(C)(C)O | C.C=C(C)CNC(C)=O | -7.5 ± 0.6 | 76.4 ± 0.6
C/[O+]=C/Cl | C.[O+]#CCl | 17.7 ± 0.3 | 66.4 ± 0.3
CC(C)(O)C#CN | C.CC(=O)C#CN | 6.0 ± 0.5 | 88.7 ± 0.5
CC1=NC(C)(C)C(N)C1 | C.CC1=CC(N)C(C)=N1 | 20.2 ± 0.6 | 78.0 ± 0.6
COC(C)(O)C#CS | C.COC(=O)C#CS | -3.9 ± 0.6 | 87.9 ± 0.6
CCC1=CCNC1C | C.CCC1=CCN=C1 | 7.2 ± 0.6 | 75.0 ± 2.1
C/C=C(/C#CO)CC(C)O | C.C/C=C(/C#CO)CC=O | 13.1 ± 0.4 | 92.3 ± 0.4
CN/C(=N/C(C)=O)C(C)S | C.CN/C(N=C=O)=C(/C)S | 20.9 ± 0.7 | 72.4 ± 0.7
CO[SiH](C)C(O)=C(C)C | C.CO[SiH](C)C(C)=C=O | 5.6 ± 0.6 | 84.5 ± 0.7